[R]C(O)CC=O (loss of water): computed barriers against R (gas phase, electronic energies; closed-shell steps only; lowest routes found; ±0.5 kcal/mol)

R = dimethylphosphino: CP(C)C(O)CC=O → CP(C)/C=C/C=O.O

barrier, kcal/mol
C[Si](C)(C)C(O)CC=O → C[Si](C)(C)/C=C/C=O.O: 54
CP(C)C(O)CC=O → CP(C)/C=C/C=O.O: 55
O=CCC(O)[SiH3] → O.O=C/C=C/[SiH3]: 55
CSC(O)CC=O → CS/C=C/C=O.O: 57
O=CCC(O)O → O.O=C/C=C/O: 57
O=CCC(O)C=O → O.O=C/C=C/C=O: 58
C=C(C)C(O)CC=O → C=C(C)/C=C/C=O.O: 61
CC(C)(C)C(O)CC=O → CC(C)(C)/C=C/C=O.O: 61
O=CCC(O)CC(=O)O → O.O=C/C=C/CC(=O)O: 62
O=CCC(O)B(O)O → O.O=C/C=C/B(O)O: 63
C=CCC(O)CC=O → C=CC/C=C/C=O.O: 63
O=CCCO → C=CC=O.O: 63
O=CCC(O)CF → O.O=C/C=C/CF: 64
NCC(O)CC=O → NC/C=C/C=O.O: 64
O=CCC(O)C(F)(F)F → O.O=C/C=C/C(F)(F)F: 68
O=CCC(O)OC(F)(F)F → O.O=C/C=C/OC(F)(F)F: 69
NC(=O)C(O)CC=O → NC(=O)/C=C/C=O.O: 69